Calculated reactions and barriers (electronic energies, gas phase; products apart; from a machine-learned potential, ±0.4 kcal/mol)

C#C[C:1](C)(C(C)=[CH2:3])[CH:2]=O → C#C[C:1](C)=C(C)[CH3:3].[O+]#[C-:2] (loss of carbon monoxide): broken C1–C2, C2–H4; formed C3–H4; activation energy 43.6 kcal/mol   ΔE -5.6 kcal/mol

C#CC(C)(C(=[CH2:3])[CH3:4])[CH:1]=[O:2] → C#C[C@@]1(C)C(=[CH2:4])[CH2:3][C@@H:1]1[OH:2] (rearrangement): broken C4–H5; formed C1–C3, O2–H5; activation energy 59.4 kcal/mol   ΔE 12.2 kcal/mol

C=[C:5](C)[C:2](C)(C#[CH:1])[CH:3]=[O:4] → C=[C:5](C)[CH:3]1[C:2](C)=C=[CH:1][O:4]1 (rearrangement): broken C2–C5; formed C1–O4, C3–C5; activation energy 62.4 kcal/mol   ΔE 30.3 kcal/mol

C#C[C:1](C)(C=[O:2])[C:3](=C)[CH3:4] → C#C/[C:1](C)=C\[OH:2].C=[C:3]=[CH2:4] (fragmentation): broken C1–C3, C4–H5; formed O2–H5; activation energy 68.3 kcal/mol   ΔE 37.9 kcal/mol